Hydrogen transfer between molecules, calculated barrier and reaction energy (gas phase, no zero-point energy; relative to separate molecules; products in contact; closed-shell steps only)

(barrier, reaction energy; kcal/mol)
N=C(CF)N=O.ON1NN1 → N/C(CF)=N/[O-].ON1N=[NH+]1: 31.2 ± 2.1, 15.0 ± 2.1
CC(CBr)OP.N=CC=C=C=S → CC(CBr)[O+]=P.N=CCC#C[S-]: 26.8 ± 2.2, 19.2 ± 2.2
CSC=C=O.NC(=O)N=S → C[S+]=C=C=O.NC(=O)N[S-]: 15.5 ± 2.1, -5.3 ± 2.1
Cc1cc(Cl)sn1.O=Nc1cnsc1 → C=C1C=C(Cl)[S+]=N1.O[N-]c1cnsc1: 40.4 ± 2.2, 34.8 ± 2.3
C=C=NC(=O)Br.C=NC(C)(C)N → C#C/N=C(\[O-])Br.C=[NH+]C(C)(C)N: 21.8 ± 0.8, 8.0 ± 0.8
C#Cc1ccnn1Cl.C1=NOCC1 → C1=C[N-]OC1.C=C=C1C=CN=[N+]1Cl: 42.6 ± 2.2, 38.1 ± 2.2
C=C(C)N(C)P1NS1.CC(=N)NC=O → CC(=N)/N=C\[O-].CC(C)=[N+](C)P1NS1: 39.9 ± 1.0, 38.0 ± 1.1